Calculated reactions, lowest barriers found (electronic energies, gas phase; relative to the pair in contact; products in contact; ±0.03 eV)

From COC(=O)Cc1ccc(Cl)cc1.[OH-]

| product | barrier (eV) | reaction energy (eV) |
|---|---|---|
| COC(=O)Cc1[c-]cc(Cl)cc1.O | 0.39 | 0.33 |
| COC(=O)Cc1c[c-]c(Cl)cc1.O | 0.50 | 0.29 |
| O.[CH2-]OC(=O)Cc1ccc(Cl)cc1 | 0.80 | 0.70 |

From C=CCC(=O)OC.C[S-]

| product | barrier (eV) | reaction energy (eV) |
|---|---|---|
| C=C/C=C(\[O-])OC.CS | 0.32 | 0.07 |

From COC(=O)CCCO.C[S-]

| product | barrier (eV) | reaction energy (eV) |
|---|---|---|
| COC([O-])(CCCO)SC | 0.13 | 0.12 |
| CO/C([O-])=C/CCO.CS | 0.55 | 0.44 |
| COC(=O)CCCSC.[OH-] | 3.31 | 0.73 |

From C=C(C)CC(=O)OC.C[S-]

| product | barrier (eV) | reaction energy (eV) |
|---|---|---|
| C=C(C)/C=C(\[O-])OC.CS | 0.45 | 0.21 |